Computed activation energies (gas phase, no zero-point energy; relative to separate molecules; closed-shell steps only)

reactant: N[N:1]1CC[CH:2]1[O:3][SH:4]
product: N[N:1](CC[CH:2]=[O:3])[SH:4]
bonds: broken N1–C2, O3–S4; formed N1–S4
barrier: 46 ± 2 kcal/mol

reactant: NN1C[CH2:1][CH:2]1[O:3][SH:4]
product: NN(C[CH2:1][SH:4])[CH:2]=[O:3]
bonds: broken C1–C2, O3–S4; formed C1–S4
barrier: 62 ± 2 kcal/mol

reactant: N[N:1]1C(OS)[CH2:3][CH2:2]1
product: N[NH:1]C(OS)[CH:3]=[CH2:2]
bonds: broken N1–C2, C3–H4; formed N1–H4
barrier: 67 ± 1 kcal/mol

reactant: NN1CC[CH:1]1[O:2][SH:3]
product: NN1CC[C:1]1=[O:2].[SH2:3]
bonds: broken C1–H4, O2–S3; formed S3–H4
barrier: 74 ± 1 kcal/mol

---

reactant: C[N:1]1C(F)=C[C:2]1=C=O
product: C/[N:1]=C(\F)C=[C:2]=C=O
bonds: broken N1–C2
barrier: 28 ± 1 kcal/mol

reactant: O=[C:3]=[C:2]1C=C(F)N1[CH3:1]
product: O=[CH:3][C:2]12C=C(F)N1[CH2:1]2
bonds: broken C1–H4; formed C1–C2, C3–H4
barrier: 62 ± 1 kcal/mol

reactant: O=[C:4]=[C:3]1C=C(F)[N:2]1[CH3:1]
product: O=[C:4]1[N:2]2C(F)=C[C:3]21[CH3:1]
bonds: broken C1–N2; formed C1–C3, N2–C4
barrier: 67 ± 1 kcal/mol

---

reactant: C#CC#CC1=C[CH2:1][CH:2]1C
product: C#CC#C/C(C=[CH2:1])=[CH:2]\C
bonds: broken C1–C2
barrier: 34 ± 1 kcal/mol

reactant: C#C[C:1]#C[C:2]1=CC[CH:3]1[CH3:4]
product: C#C[CH:1]=C=[C:2]=CC[CH:3]=[CH2:4]
bonds: broken C2–C3, C4–H5; formed C1–H5
barrier: 58 ± 1 kcal/mol

reactant: CC1C[CH:2]=C1C#CC#[CH:1]
product: C[C@@H]1C[C@H:2]2C1=C=C=C=[CH:1]2
bonds: formed C1–C2
barrier: 74 ± 1 kcal/mol

reactant: C#CC#C[C:1]1=[CH:2]CC1[CH3:3]
product: C#CC#C[C@@:1]12[C@@H](C[CH2:2]1)[CH2:3]2
bonds: broken C3–H4; formed C1–C3, C2–H4
barrier: 78 ± 2 kcal/mol

reactant: C#C[C:1]#CC1=C[CH2:2]C1C
product: C#C[CH:1]=C=C1C=[CH:2]C1C
bonds: broken C2–H3; formed C1–H3
barrier: 83 ± 1 kcal/mol

reactant: C#C[C:1]#CC1=[CH:2]C[CH:3]1C
product: C#C[CH:1]=C=C1[C@@H:2]2C[C@:3]12C
bonds: broken C3–H4; formed C1–H4, C2–C3
barrier: 86 ± 1 kcal/mol

---

reactant: C=Cn1nn[nH][c:2]1=[O:3].CC(C(=O)S)[OH:1]
product: C=CN1N=NN[C@@:2]1([O:1][C@H](C)C(=O)S)[OH:3]
bonds: broken O1–H4; formed O1–C2, H4–O3
barrier: 39 ± 1 kcal/mol

reactant: C=Cn1nn[nH:3]c1=O.CC(O)[C:1](=O)[SH:2]
product: C=Cn1nn[n:3]([C:1](=O)C(C)O)c1=O.[SH2:2]
bonds: broken C1–S2, N3–H4; formed C1–N3, S2–H4
barrier: 49 ± 1 kcal/mol

---

reactant: C/C(=C/[CH:1]=[S:2])N(CC=S)[OH:3]
product: CC1=C[CH:1]([SH:2])[O:3]N1CC=S
bonds: broken O3–H4; formed C1–O3, S2–H4
barrier: 40 ± 1 kcal/mol

reactant: C/C(=C/C=[S:1])[N:2](CC=S)[OH:3]
product: CC(/C=C\[S:1][OH:3])=[N:2]\CC=S
bonds: broken N2–O3; formed S1–O3
barrier: 43 ± 1 kcal/mol

---

reactant: CB(C)[C:3](=S)[BH2-:2]/[NH+:1]=C\C1(S)CC1
product: CB(C)[CH:3]=S.SC1(/C=[N:1]\[BH2:2])CC1
bonds: broken N1–H4, B2–C3; formed H4–C3
barrier: 62 ± 1 kcal/mol

---

reactant: O=C/C(=N\[OH:4])[SH:3].OC[CH:2]=C=C=[CH2:1]
product: O=C/C(=N\[O-:4])[SH+:3][CH:2](C#C[CH3:1])CO
bonds: broken O4–H5; formed C1–H5, C2–S3
barrier: 27 ± 1 kcal/mol

reactant: O=C/C(=N\[OH:4])[SH:3].OC[CH:2]=C=C=[CH2:1]
product: O=C/C(=N\[O-:4])[SH+:3][CH2:1]C#C[CH2:2]CO
bonds: broken O4–H5; formed C1–S3, C2–H5
barrier: 30 ± 1 kcal/mol

---

reactant: C=[C:1]1C(CC)=C(S)[CH2:2]1
product: C=[C:1]=C(CC)C(S)=[CH2:2]
bonds: broken C1–C2
barrier: 41 ± 1 kcal/mol

reactant: CCC1=C([SH:2])CC1=[CH2:1]
product: CCC1=C([CH3:1])CC1=[S:2]
bonds: broken S2–H3; formed C1–H3
barrier: 53 ± 1 kcal/mol

reactant: C=C1CC([SH:1])=C1[CH2:2][CH3:3]
product: C=C1CC(=[S:1])C1=[CH2:2].[CH4:3]
bonds: broken S1–H4, C2–C3; formed C3–H4
barrier: 70 ± 1 kcal/mol

reactant: CCC1=C(S)[CH2:2]C1=[CH2:1]
product: CCC1=C(S)[CH:2]=C1[CH3:1]
bonds: broken C2–H3; formed C1–H3
barrier: 85 ± 1 kcal/mol

reactant: C=[C:1]1C(CC)=C([SH:3])[CH2:2]1
product: C=[C:1]=C(CC)C([CH3:2])=[S:3]
bonds: broken C1–C2, S3–H4; formed C2–H4
barrier: 86 ± 1 kcal/mol

---

reactant: C=[C:1]1[O:2]C(C)=C=[C:3](C)[O:4]1
product: C=[C:1]=[O:4].CC(C#[C:3]C)=[O:2]
bonds: broken C1–O2, C3–O4
barrier: 18 ± 1 kcal/mol

---

reactant: C[C:2](C=[CH2:1])(CON)[O:3][CH3:4]
product: C/[C:2](=C/[CH3:1])CON.[O:3]=[CH2:4]
bonds: broken C2–O3, C4–H5; formed C1–H5
barrier: 47 ± 1 kcal/mol

reactant: C[C:2](C=[CH2:1])(CON)[O:3][CH3:4]
product: C/[C:2](=C\[CH3:1])CON.[O:3]=[CH2:4]
bonds: broken C2–O3, C4–H5; formed C1–H5
barrier: 48 ± 1 kcal/mol

---

reactant: CC[S:1][BH:2][CH2:3][Cl:4]
product: CC[S+:1]1[BH-:2]([Cl:4])[CH2:3]1
bonds: broken C3–Cl4; formed S1–C3, B2–Cl4
barrier: 40 ± 1 kcal/mol

reactant: CCS[BH:1][CH2:2][Cl:3]
product: CCS[B:1]([CH3:2])[Cl:3]
bonds: broken B1–H4, C2–Cl3; formed B1–Cl3, C2–H4
barrier: 47 ± 1 kcal/mol

reactant: C[CH2:1][S:2][BH:3]CCl
product: C[CH3:1].ClC[B-:3]#[S+:2]
bonds: broken C1–S2, B3–H4; formed C1–H4
barrier: 67 ± 2 kcal/mol

---

reactant: NC#C[CH:1]([OH:2])[OH:3]
product: NC#C[CH:1]=[O:2].[OH2:3]
bonds: broken C1–O3, O2–H4; formed O3–H4
barrier: 44 ± 1 kcal/mol

reactant: N[C:1]#C[CH:2](O)[OH:3]
product: N[C:1](=C=[CH:2]O)[OH:3]
bonds: broken C2–O3; formed C1–O3
barrier: 56 ± 1 kcal/mol

reactant: O[CH:2](C#C[NH2:1])[OH:3]
product: O[CH:2]=C=C=[NH:1].[OH2:3]
bonds: broken N1–H4, C2–O3; formed O3–H4
barrier: 58 ± 1 kcal/mol

reactant: NC#[C:1][CH:2](O)[OH:3]
product: NC#[CH:1].O[CH:2]=[O:3]
bonds: broken C1–C2, O3–H4; formed C1–H4
barrier: 62 ± 1 kcal/mol

reactant: OC(O)[C:2]#C[NH2:1]
product: OC(O)[CH:2]=C=[NH:1]
bonds: broken N1–H3; formed C2–H3
barrier: 74 ± 1 kcal/mol

reactant: O[CH:2](O)C#C[NH2:1]
product: O[C:2](O)=C=C=[NH:1].[H:3][H:4]
bonds: broken N1–H3, C2–H4; formed H3–H4
barrier: 77 ± 1 kcal/mol